Computed reactions, easiest found (gas phase, electronic energies; reactants and products apart; closed-shell steps only; machine-learned potential)

reaction, barrier, reaction energy (kcal/mol)
CC(=O)C1N=N1.N=C1CNSS1 -> C=C(OC1(N)CNSS1)C1N=N1 | 24.2 ± 0.8 | 1.7 ± 0.9
CC(=O)C1N=N1.N=C1CNSS1 -> CC(O)(/N=C1/CNSS1)C1N=N1 | 33.0 ± 0.9 | -10.2 ± 0.9
N#CC1NCC1(O)O -> N=C=CNCC(=O)O | 33.5 ± 0.6 | 0.2 ± 0.6
N#CC1NCC1(O)O -> N#C[C@H]1[NH2+]C[C@]1([O-])O | 35.9 ± 0.6 | 30.7 ± 0.6
N#CC1NCC1(O)O -> N#CC1NCC1=O.O | 47.8 ± 0.6 | 10.7 ± 0.6
N#CC1NCC1(O)O -> N#CCNCC(=O)O | 50.7 ± 0.6 | -27.9 ± 0.6
N#CC1NCC1(O)O -> CNC(C#N)C(=O)O | 69.4 ± 0.6 | -23.9 ± 0.6
C=C1CCC(Cl)(CF)SN1 -> CC1=NSC(Cl)(CF)CC1 | 59.5 ± 0.7 | -12.0 ± 0.7
C=C1CCC(Cl)(CF)SN1 -> CC(=N)CC/C(=C\F)SCl | 66.1 ± 0.7 | 2.9 ± 0.7
C=C1CCC(Cl)(CF)SN1 -> [CH-]=C1CCC(Cl)(CF)S[NH2+]1 | 78.7 ± 0.7 | 74.8 ± 0.7
C=C1CCC(Cl)(CF)SN1 -> C/C(C/C=C(\Cl)CF)=[NH+]/[S-] | 80.7 ± 0.7 | 12.2 ± 0.7
C=C1CCC(Cl)(CF)SN1 -> C=C1CCC(Cl)(CF)S1=N | 85.8 ± 2.1 | 28.5 ± 0.7
C=C[C@](C)([C@@H](P)S)[C@@H](C)Br -> C/C=C(/C)C(C)Br.PC=S | 46.8 ± 0.7 | 18.1 ± 0.7
C=C[C@](C)([C@@H](P)S)[C@@H](C)Br -> C/C=C(\C)C(C)Br.P=CS | 48.2 ± 0.7 | 14.4 ± 0.7
C=C[C@](C)([C@@H](P)S)[C@@H](C)Br -> Br.C=CC(C)(C=C)C(P)S | 54.0 ± 0.7 | 23.3 ± 0.7
C=C[C@](C)([C@@H](P)S)[C@@H](C)Br -> C[C@@H](Br)[C@]1(C)CCP[C@H]1S | 54.2 ± 0.7 | -24.3 ± 0.7
C=C[C@](C)([C@@H](P)S)[C@@H](C)Br -> C[C@@H](Br)[C@]1(C)[C@@H](C)S[C@@H]1P | 56.5 ± 2.1 | -9.2 ± 0.7
C=C[C@](C)([C@@H](P)S)[C@@H](C)Br -> C=C[C@](C)(C=P)[C@@H](C)Br.S | 64.7 ± 0.7 | 19.0 ± 0.7
CC[C@H](O)[C@@](N)([SiH3])S -> CC[C@H](O)[C@@]([NH3+])([SiH3])[S-] | 27.2 ± 0.6 | 13.9 ± 0.6
CC[C@H](O)[C@@](N)([SiH3])S -> CCC(O)C(=N)[SiH3].S | 35.9 ± 0.6 | 14.7 ± 0.6
CC[C@H](O)[C@@](N)([SiH3])S -> CC.NC([SiH3])(S)C=O | 87.9 ± 0.6 | 14.2 ± 0.6
SCC1(OCCl)CC1 -> CCC1(OCCl)CS1 | 51.1 ± 0.6 | -10.4 ± 0.6
SCC1(OCCl)CC1 -> C/C=C(\CS)OCCl | 69.9 ± 2.1 | -8.8 ± 0.6
SCC1(OCCl)CC1 -> C=CC(CS)OCCl | 73.0 ± 0.6 | -4.7 ± 0.6
SCC1(OCCl)CC1 -> CC/C(=C/S)OCCl | 73.7 ± 2.1 | -7.6 ± 0.6
SCC1(OCCl)CC1 -> SCC1(Cl)CCCO1 | 91.2 ± 2.1 | -29.9 ± 0.6